Calculated reactions and barriers (electronic energies, gas phase; relative to separate molecules; closed-shell steps only)

CC1(O[SH:1])CC1.C[C@H]1C[C@H]1[C:3]#[CH:2] → C[C@H]1C[C@H]1/[CH:3]=[CH:2]/[S:1]OC1(C)CC1 (addition): broken S1–H4; formed S1–C2, H4–C3; energy change -159 ± 4 kJ/mol, Ea = 230 ± 4 kJ/mol

C=NC[NH:3]N=[S:4].FN1OC=C1O[C:2]#[CH:1] → C=NC[NH+:3]1[N-][S:4][CH:1]=[C:2]1OC1=CON1F ([3+2] cycloaddition): formed C1–S4, C2–N3; energy change -73 ± 4 kJ/mol, Ea = 75 ± 4 kJ/mol

C=NCN[N:4]=[S:5].FN1OC=[C:3]1[O:2]C#[CH:1] → C=NCN[N:4]([CH:1]=C=[O:2])[S:5][C:3]1=CON1F (two become one): broken O2–C3; formed C1–N4, C3–S5; energy change -219 ± 4 kJ/mol, Ea = 144 ± 9 kJ/mol